CCC1CO1 with 15 partners: lowest computed barriers found (electronic energies, gas phase; reactants and products apart; closed-shell steps only)

methylborane: CBC1(CC)CO1.[H][H], barrier 93 ± 2 kJ/mol, ΔE 0 ± 2 kJ/mol
hydrogen bromide: CCC(Br)CO, barrier 99 ± 2 kJ/mol, ΔE -140 ± 2 kJ/mol
vinyl alcohol: C=COC(CC)CO, barrier 176 ± 1 kJ/mol, ΔE -114 ± 1 kJ/mol
boron trifluoride: CC/C=[O+]/C[B-](F)(F)F, barrier 177 ± 3 kJ/mol, ΔE 64 ± 3 kJ/mol
nitrone: CCC(C=O)ON(C)C, barrier 178 ± 3 kJ/mol, ΔE -142 ± 3 kJ/mol
dimethylamine: CCC(O)CN(C)C, barrier 187 ± 2 kJ/mol, ΔE -133 ± 2 kJ/mol
trimethylamine: CCC(C[O-])[N+](C)(C)C, barrier 195 ± 3 kJ/mol, ΔE 57 ± 3 kJ/mol
water: CCC(O)CO, barrier 202 ± 1 kJ/mol, ΔE -103 ± 1 kJ/mol
hydrazine: CCC(CO)NN, barrier 206 ± 2 kJ/mol, ΔE -135 ± 2 kJ/mol
hydrogen cyanide: CCC(C#N)CO, barrier 215 ± 2 kJ/mol, ΔE -172 ± 2 kJ/mol
ammonia: CCC(O)CN, barrier 217 ± 2 kJ/mol, ΔE -120 ± 2 kJ/mol
silane: CCCCO[SiH3], barrier 219 ± 2 kJ/mol, ΔE -261 ± 2 kJ/mol
1-methoxybutadiene: C/C=C\[C@H](OC)[C@H]1O[C@@H]1CC, barrier 223 ± 2 kJ/mol, ΔE -86 ± 2 kJ/mol
methyl vinyl ether: CC[C@H]1CC[C@H](OC)O1, barrier 240 ± 9 kJ/mol, ΔE -219 ± 2 kJ/mol
formic acid: CCC(CO)OC=O, barrier 257 ± 1 kJ/mol, ΔE -115 ± 1 kJ/mol